Calculated relative energies of isomers, kcal/mol (gas phase, electronic energies; best shapes found; machine-learned potential, ±0.7 kcal/mol)

CC(=N)C(C)(C)C(C)(O)Br < C=C(N)C(C)(C)C(C)(O)Br ≈ C=C(N)C(C)(Br)C(C)(C)O < C[C@]1([C@@](C)(O)Br)C[C@]1(C)N
0, 2, 2, 15

---

C[SiH2]PC1=CCC(O)CC1 < C[SiH2]P=C1CCC(O)CC1 < C/C=C(\CCC=O)P[SiH2]C < C=CC(C/C=C/O)P[SiH2]C < CCC(O)CC=C=P[SiH2]C
0, 2, 13, 26, 27

---

N/C([O-])=C\C(=O)CO < NC(=O)C/C([O-])=C\O < NC(=O)CC(=O)C[O-] < NC(=O)CC1([O-])CO1
0, 17, 23, 25

---

C=C1N[C@H](N)O[C@]1(C)F < C=C(NC=N)C(C)(O)F < CC(=N)C(C)(F)OC=N < C=C(F)C(=C)NC(N)O
0, 4, 11, 19

---

COCC(=O)C(O)/C=C(\[O-])O < CO/C=C(\[O-])C(O)CC(=O)O < COCC(=O)C([O-])CC(=O)O < COC/C([O-])=C(\O)CC(=O)O
0, 2, 10, 12

---

CCCC1(O)CCNC1=O < CCCC(=O)C(=O)NCC < CCCC1(O)CCN=C1O < C=CC(O)(CCC)C(=N)O < CCCC(O)(C=O)CC=N
0, 4, 14, 27, 30